Calculated reaction energies (gas phase, electronic energies; relative to separate molecules; products apart, ions in contact; closed-shell steps only)

# CN(O)[C@@H]1C[C@@H]1SS
* C=N[C@@H]1C[C@@H]1SS.O, ΔE -21.3 ± 0.6 kcal/mol  (loss of water)

---

# CS(=O)(=O)CC(O)CO
* CS1(=O)(O)CC(O)CO1, ΔE +41.4 ± 0.7 kcal/mol
* C=S(C)(=O)O.O=CCO, ΔE +61.7 ± 0.7 kcal/mol
* CS1(=O)(O)CC(CO)O1, ΔE +44.8 ± 0.7 kcal/mol
* C=S(=O)(O)CC(O)CO, ΔE +45.0 ± 0.6 kcal/mol  ([1,3] hydrogen shift)
* CS(=O)(O)=CC(O)CO, ΔE +42.0 ± 0.6 kcal/mol  ([1,3] hydrogen shift)
* CS(=O)O.OCC1CO1, ΔE +43.3 ± 0.6 kcal/mol
* C=S(C)(=O)O.O/C=C\O, ΔE +68.7 ± 0.7 kcal/mol

---

# CCOC1=CN1OON
* CCOC1(OON)C=N1, ΔE -52.9 ± 0.7 kcal/mol  ([1,3] shift of a group)
* CCOC1([O+](N)[O-])C=N1, ΔE -9.0 ± 0.7 kcal/mol  ([2,3] sigmatropic shift)

---

# CC(=O)/C=C/S.COC(C)CP
* CO[C@@H](C)CP[C@@H](CS)C(C)=O, ΔE -23.0 ± 0.8 kcal/mol  (addition)

---

# O=CC(=O)CC(=O)[O-]
* C=C([O-])C=O.O=C=O, ΔE +9.1 ± 0.3 kcal/mol  (dissociation)
* O=C1C=C([O-])OC1O, ΔE -7.8 ± 0.3 kcal/mol
* C=C([O-])OC(=O)C=O, ΔE +20.1 ± 0.3 kcal/mol  ([1,3] shift of a group)
* O=C=C([O-])CC(=O)O, ΔE +30.0 ± 0.4 kcal/mol  ([1,5] hydrogen shift)
* C=C=O.O=CC(=O)[O-], ΔE +25.0 ± 0.3 kcal/mol  (loss of ketene)
* O=CC(=O)/C=C(/[O-])O, ΔE -9.2 ± 0.3 kcal/mol  ([1,3] hydrogen shift)
* O=CC(=O)/C=C(\[O-])O, ΔE +3.8 ± 0.3 kcal/mol  ([1,3] hydrogen shift)

---

# CO/C(F)=C1\CC(C)=C1Cl
* C=C(C)C(Cl)=C=C(F)OC, ΔE +10.5 ± 0.7 kcal/mol  (ring opening)
* C=C1CC(C(F)OC)=C1Cl, ΔE -1.3 ± 0.7 kcal/mol  ([1,5] hydrogen shift)
* COC(F)C1=CC(C)=C1Cl, ΔE +32.2 ± 0.7 kcal/mol  ([1,3] hydrogen shift)